Computed reactions and their energies (gas phase, electronic energies; machine-learned potential, ±0.6 kcal/mol)

Start: CN/C=C(\C)[SiH2]C=S
1. CN/C=C(\C)[SiH]1CS1; energy change -25.3 kcal/mol
2. C/N=C/[C@@]1(C)[SiH2][C@H]1S; energy change 11.9 kcal/mol
3. C/N=C/[C@@]1(C)[SiH2][C@@H]1S; energy change 10.9 kcal/mol
4. C=C1[SiH2]CSC1NC; energy change -12.2 kcal/mol
5. CN/C=C(C)/[SiH]=C\S; energy change 12.4 kcal/mol  ([1,3] hydrogen shift)
6. C/[NH+]=C/C(C)/[SiH]=C/[S-]; energy change 15.2 kcal/mol  ([1,2] hydrogen shift)